Calculated reactions (gas phase, no zero-point energy; ±0.03 eV)

# C[C@H]1C[C@@]2(O)CN1[C@@H](C)S2
1. C[C@@H](S)N1CC(=O)C[C@@H]1C; barrier 2.33 eV
2. C=CC[C@@]1(O)CN[C@@H](C)S1; barrier 3.14 eV
3. C=CS[C@]1(O)CN[C@@H](C)C1; barrier 3.35 eV
4. CC(C)N1CC(=O)SC1C; barrier 3.49 eV
5. C[C@H]1CC(=O)S[C@H](C)N1C; barrier 3.57 eV